[R]C=CO with hydrogen cyanide (addition): computed barriers against R (electronic energies, gas phase; relative to separate molecules; lowest routes found)

R = 4-pyridyl: C#N.O/C=C/c1ccncc1 → C=NC(C=O)c1ccncc1

barrier, reaction energy (eV)
- dimethylamino  1.42 ± 0.02  -0.45 ± 0.02
- phenoxy  1.63 ± 0.04  -0.55 ± 0.04
- hydroxymethyl  1.77 ± 0.02  -0.39 ± 0.02
- chloromethyl  1.81 ± 0.02  -0.30 ± 0.02
- isopropenyl  1.84 ± 0.02  -0.21 ± 0.02
- fluoromethyl  1.84 ± 0.02  -0.33 ± 0.02
- 4-pyridyl  1.85 ± 0.03  -0.22 ± 0.03
- H  1.88 ± 0.02  -0.32 ± 0.02
- difluoromethyl  1.92 ± 0.02  -0.22 ± 0.02
- trifluoromethyl  1.97 ± 0.03  -0.19 ± 0.03
- dihydroxyboryl  1.97 ± 0.03  -0.20 ± 0.02
- cyano  1.99 ± 0.02  -0.05 ± 0.02
- carboxy  2.00 ± 0.02  0.03 ± 0.02